Computed reactions and their energies (electronic energies, gas phase; products apart; closed-shell steps only; ±0.6 kcal/mol)

CC[C@:1]1(C)[O:2]C[C@H](C)[PH:3]1 → CC/[C:1](C)=[P:3]/C(C)C[OH:2] (rearrangement): broken C1-O2, P3-H4; formed O2-H4; ΔE = +11.5 kcal/mol

CC[C@:1]1(C)[O:2]C[C@H](C)[PH:3]1 → CC/[C:1](C)=[P:3]\C(C)C[OH:2] (rearrangement): broken C1-O2, P3-H4; formed O2-H4; ΔE = +11.3 kcal/mol

CC[C@]1(C)OC[C@H:1]([CH3:2])[PH:3]1 → CCC1(C)OC[CH:1]=[P:3]1.[CH4:2] (loss of methane): broken C1-C2, P3-H4; formed C2-H4; ΔE = +17.9 kcal/mol

CC[C@:1]1([CH3:2])OC[C@H](C)[PH:3]1 → CC[C:1]1=[P:3]C(C)CO1.[CH4:2] (loss of methane): broken C1-C2, P3-H4; formed C2-H4; ΔE = +11.4 kcal/mol